Calculated relative energies of isomers, kcal/mol (electronic energies, gas phase; best shapes found; machine-learned potential)

| isomer | energy |
|---|---|
| O=C[C@H]1CC[C@H](Cl)C1=O | 0.0 |
| O=C1/C(=C/O)CCC1Cl | 2.1 ± 0.6 |
| C=C1C(=O)[C@H](Cl)C[C@H]1O | 9.0 ± 0.6 |
| C=C(C=O)C(=O)C(C)Cl | 14.0 ± 0.6 |
| C[C@]1(C=O)C[C@@H](Cl)C1=O | 19.0 ± 0.6 |
| C=C(C=O)/C(O)=C(/C)Cl | 25.0 ± 0.6 |
| C=C(C=O)[C@]1(O)C[C@H]1Cl | 34.3 ± 0.6 |

| isomer | energy |
|---|---|
| C=CC(=C=O)CSC | 0.0 |
| CSCC1=CCC1=O | 0.4 ± 0.6 |
| C/C=C1/C(=O)C1SC | 26.7 ± 0.6 |

| isomer | energy |
|---|---|
| CCC(C#CC(C)=O)C=O | 0.0 |
| CCC(=C=C=C(C)O)C=O | 7.0 ± 0.4 |
| CCC1=C=C(C(C)=O)OC1 | 33.1 ± 0.4 |

| isomer | energy |
|---|---|
| O=C1CCC[C@H]2C[C@@H]12 | 0.0 |
| O=C1CC[C@@H]2C[C@H]1C2 | 1.3 ± 0.3 |
| O=C1CC[C@H]2CC[C@@H]12 | 2.2 ± 0.3 |
| O=C=CCC1CCC1 | 24.5 ± 0.3 |
| OC#CCC1CCC1 | 54.1 ± 0.3 |

| isomer | energy |
|---|---|
| CC(=O)OC(=O)C(=O)C(F)(F)F | 0.0 |
| C=C1OC(=O)C(O)(C(F)(F)F)O1 | 6.5 ± 0.8 |
| CC(=O)OC1(C(F)(F)F)OC1=O | 16.9 ± 0.8 |
| C=C(O)OC(=O)C(=O)C(F)(F)F | 18.7 ± 0.8 |

| isomer | energy |
|---|---|
| C[C@H]1CC(=O)[C@H](c2cccs2)C1 | 0.0 |
| CC(C)CC(=C=O)c1cccs1 | 19.9 ± 0.8 |
| C=C=CC(=S)C(=C=O)CC(C)C | 59.4 ± 0.8 |
| C[C@H]1CC(=C=O)[C@H]2C=C[C@H](C1)S2 | 98.6 ± 0.8 |

| isomer | energy |
|---|---|
| N#C/C=C(\O)C(=O)CO | 0.0 |
| N#CCC(=O)C(=O)CO | 1.1 ± 0.6 |
| N=C=CC(=O)C(=O)CO | 17.0 ± 0.6 |
| N#C/C=C1/OC1(O)CO | 30.6 ± 0.6 |

| isomer | energy |
|---|---|
| COC(=O)CC(O)Cl | 0.0 |
| COC(O)CC(=O)Cl | 12.9 ± 0.6 |
| COC(O)(Cl)CC=O | 17.3 ± 0.6 |
| CO[C@]1(Cl)C[C@@H](O)O1 | 30.6 ± 0.6 |

| isomer | energy |
|---|---|
| CC(=O)NC(=O)C(=O)CC#N | 0.0 |
| C=C1NC(=O)C(O)(CC#N)O1 | 12.4 ± 0.8 |
| C/C(O)=N\C(=O)C(=O)CC#N | 14.9 ± 0.8 |

| isomer | energy |
|---|---|
| O=C1CCCC=C1CC(F)(F)F | 0.0 |
| C=C(CC)C(=C=O)CC(F)(F)F | 27.4 ± 0.8 |
| O=C=C(CC(F)(F)F)C1CCC1 | 35.7 ± 0.8 |